Calculated reaction path (gas phase, no zero-point energy; ±0.6 kcal/mol)

C=C1CCC2=C(F)C1CCS2 → C=C.C=C1C=C(F)C(=S)CC1 (retro-[4+2] cycloaddition)

Reactant (Å):
C 0.94 2.14 -0.33
C -0.03 1.25 -0.16
C -1.02 1.30 0.97
C -1.03 -0.06 1.69
C -1.20 -1.18 0.70
C -1.26 -0.85 -0.62
F -1.53 -1.82 -1.52
C -0.22 0.09 -1.11
C 1.01 -0.92 -1.12
C 1.23 -1.71 0.17
S -0.22 -2.64 0.88
H 1.64 2.08 -1.16
H 1.07 2.97 0.36
H -2.01 1.50 0.57
H -0.77 2.10 1.67
H -1.85 -0.09 2.41
H -0.11 -0.19 2.25
H -0.39 0.44 -2.13
H 1.91 -0.32 -1.31
H 0.88 -1.60 -1.96
H 2.00 -2.46 0.01
H 1.58 -1.04 0.96

Transition state (Å), 23 kcal/mol above it:
C 0.51 2.42 -0.65
C -0.25 1.38 -0.27
C -1.10 1.37 0.97
C -0.96 0.03 1.69
C -1.13 -1.14 0.76
C -1.14 -0.88 -0.60
F -1.36 -1.88 -1.47
C -0.35 0.16 -1.08
C 1.47 -1.01 -0.82
C 1.49 -2.09 0.09
S -0.44 -2.62 1.11
H 1.08 2.39 -1.56
H 0.56 3.32 -0.05
H -2.14 1.51 0.67
H -0.83 2.19 1.63
H -1.69 -0.04 2.50
H 0.03 -0.04 2.15
H -0.20 0.25 -2.15
H 1.96 -0.09 -0.53
H 1.50 -1.25 -1.88
H 1.59 -3.08 -0.33
H 2.00 -1.93 1.03

Product (Å), at -9 kcal/mol:
C -0.35 2.71 -0.93
C -0.74 1.52 -0.45
C -1.23 1.32 0.95
C -0.75 -0.01 1.52
C -1.09 -1.18 0.63
C -0.98 -0.89 -0.79
F -1.05 -1.93 -1.63
C -0.76 0.34 -1.30
C 2.41 -1.24 -0.45
C 2.26 -2.22 0.45
S -1.45 -2.66 1.19
H -0.04 2.82 -1.96
H -0.34 3.59 -0.30
H -2.33 1.32 0.94
H -0.91 2.14 1.59
H -1.15 -0.20 2.51
H 0.35 0.00 1.60
H -0.61 0.45 -2.36
H 2.81 -0.28 -0.17
H 2.14 -1.39 -1.48
H 1.86 -3.18 0.17
H 2.54 -2.08 1.49

Bond lengths, start to saddle to product (Å; atoms in order): C8–C9 1.59, 2.18, 3.65; C10–S11 1.87, 2.24, 3.81


FC(F)(F)O[SiH2]Cl → F[SiH2]Cl.O=C(F)F

Reactant (Å):
Si 0.79 -0.81 -0.59
Cl 1.36 -0.80 -2.53
O -0.28 0.45 -0.47
C -0.92 0.83 0.64
F -2.23 0.76 0.47
F -0.60 0.06 1.69
F -0.61 2.08 0.96
H 0.11 -2.07 -0.29
H 1.95 -0.56 0.26

Transition state (Å), 33 kcal/mol above it:
Si 0.32 -0.50 -0.92
Cl 2.06 0.29 -1.80
O 0.58 0.76 0.48
C -0.31 0.63 1.31
F -1.33 1.40 1.36
F -1.04 -0.79 0.19
F -0.16 -0.02 2.39
H -0.61 -0.13 -1.98
H 0.83 -1.85 -0.68

Product (Å), at -5 kcal/mol:
Si 0.14 -1.06 -1.48
Cl 1.74 0.14 -1.74
O 0.87 1.64 1.40
C -0.11 1.20 1.87
F -1.32 1.64 1.67
F -0.60 -0.63 -0.15
F -0.18 0.19 2.69
H -0.79 -0.87 -2.60
H 0.59 -2.44 -1.32

Changing bonds at start, saddle and product (Å; atoms numbered as listed): Si1–O3 1.66, 1.90, 4.02; C4–F6 1.35, 1.95, 2.77; Si1–F6 2.80, 1.77, 1.59


O=C(/C=C\F)/C([SiH3])=N/O → N#CC(=O)/C=C\F.O[SiH3]

Reactant (Å):
O 0.57 -0.02 1.79
C 0.55 -0.21 0.58
C 1.66 -0.81 -0.18
C 2.84 -1.13 0.34
F 3.17 -0.95 1.61
C -0.69 0.21 -0.15
Si -1.97 1.12 0.90
N -0.73 -0.12 -1.39
O -1.91 0.27 -2.01
H 1.51 -0.99 -1.23
H 3.65 -1.57 -0.24
H -2.51 0.19 1.90
H -1.29 2.25 1.55
H -3.06 1.62 0.04
H -1.79 -0.05 -2.91

Transition state (Å), 32 kcal/mol above it:
O 0.56 -0.87 1.82
C 0.70 -0.57 0.66
C 1.97 -0.58 -0.08
C 3.18 -0.75 0.48
F 3.37 -0.90 1.77
C -0.50 -0.11 -0.11
Si -2.15 1.08 0.21
N -0.79 -0.62 -1.22
O -2.10 0.32 -1.52
H 1.94 -0.45 -1.15
H 4.10 -0.76 -0.09
H -2.60 0.23 1.33
H -1.39 2.28 0.62
H -3.43 1.70 -0.27
H -2.85 -0.20 -1.84

Product (Å), at -44 kcal/mol:
O 1.15 -0.98 2.06
C 1.38 -0.88 0.88
C 2.71 -0.72 0.27
C 3.85 -0.68 0.95
F 3.93 -0.77 2.26
C 0.27 -0.91 -0.10
Si -3.23 1.29 -0.42
N -0.59 -0.94 -0.87
O -3.48 1.07 -2.02
H 2.76 -0.64 -0.81
H 4.82 -0.56 0.48
H -3.27 0.02 0.33
H -1.91 1.92 -0.28
H -4.25 2.18 0.16
H -4.13 0.42 -2.29

Changing bonds at start, saddle and product (Å; atoms numbered as listed): C6–Si7 1.90, 2.06, 4.15; N8–O9 1.39, 1.64, 3.70; Si7–O9 3.03, 1.89, 1.64